Reactions found by calculation (gas phase, no zero-point energy; products apart; from a machine-learned potential)

reactant: C[C:1]1(C(=O)C(N)=O)C(=[S:3])[CH2:2]1
product: C[C:1]1(C(=O)C(N)=O)C(=[CH2:2])[S:3]1
bonds: broken C1-C2; formed C1-S3
barrier: 29 ± 2 kcal/mol
reaction energy: -9 ± 1 kcal/mol

reactant: C[C:1]1(C(C(N)=O)=[O:2])[CH2:3][C:4]1=S
product: C/[C:1](=C(\C(N)=O)[OH:2])[CH:3]=[C:4]=S
bonds: broken C1-C4, C3-H5; formed O2-H5
barrier: 30 ± 1 kcal/mol
reaction energy: -11 ± 1 kcal/mol

reactant: NC(=O)C(=O)[C:2]1([CH3:1])C[C:3]1=S
product: NC(=O)C(=O)[C:2](C[CH:3]=S)=[CH2:1]
bonds: broken C1-H4, C2-C3; formed C3-H4
barrier: 43 ± 1 kcal/mol
reaction energy: -13 ± 1 kcal/mol

reactant: C[C:1]1(C(=O)C(N)=O)[CH2:2][C:3]1=S
product: C/[C:1](C(=O)C(N)=O)=[CH:2]\[CH:3]=S
bonds: broken C1-C3, C2-H4; formed C3-H4
barrier: 51 ± 2 kcal/mol
reaction energy: -18 ± 1 kcal/mol

reactant: NC(=O)[C:3](=O)[C:2]1([CH3:1])CC1=S
product: NC(=O)[CH:3]=O.S=C1C[C:2]1=[CH2:1]
bonds: broken C1-H4, C2-C3; formed C3-H4
barrier: 80 ± 1 kcal/mol
reaction energy: 40 ± 1 kcal/mol